Loss of hydrogen fluoride, calculated (gas phase, no zero-point energy; products apart; closed-shell steps only; ±0.03 eV)

barrier, reaction energy in eV
CC(C)(O)P(N)F → CC(=O)P(C)N.F: 3.11, +1.35
C[SiH2]C(CF)CCl → C=C(CCl)[SiH2]C.F: 2.65, +0.53
FP1C=COC(Br)C1 → BrC1C=PC=CO1.F: 2.68, +1.55
O=C1CC(=O)[C@@H](F)[C@@H]1O → F.O=C1C=C(O)C(=O)C1: 2.42, -0.50
C/C(CC=S)=C(/F)CCN → CC(=C=CCN)CC=S.F: 3.23, +1.17
FC(F)[C@@H]1C[C@H]2CCC[C@@H]1C2 → F.F/C=C1\C[C@H]2CCC[C@@H]1C2: 2.95, +0.89
CCOC1(F)CNCN1 → CCOC1=NCNC1.F: 1.31, +0.28